Calculated reactions, lowest barriers found (electronic energies, gas phase; products apart; machine-learned potential)

Start: N[Si@]1(CO)CC[C@@]1(O)Br

| product | reaction energy (kcal/mol) | barrier (kcal/mol) |
|---|---|---|
| Br.N[Si]1(CO)CCC1=O | 16 ± 1 | 31 ± 1 |
| CC[C@@](O)(Br)[Si@@]1(N)CO1 | -12 ± 1 | 48 ± 1 |
| CC[Si](N)(CO)C(=O)Br | -18 ± 1 | 77 ± 1 |

Start: C=CC(=C=N)CCC

| product | reaction energy (kcal/mol) | barrier (kcal/mol) |
|---|---|---|
| CCCC1=CCC1=N | -3 ± 1 | 32 ± 1 |
| C/C=C(\C#N)CCC | -28 ± 1 | 38 ± 1 |
| C=CC1(CCC)C=N1 | 19 ± 1 | 63 ± 1 |
| CC1CCCC1=C=N | -14 ± 1 | 78 ± 2 |